Calculated reactions (gas phase, no zero-point energy; relative to separate molecules; from a machine-learned potential, ±3 kJ/mol)

reaction, barrier (kJ/mol)
N=C=NCc1ccco1.NO -> N#CN1CC12C=CCO2.NO | 145
N=C=NCc1ccco1.NO -> NO/C(N)=N\Cc1ccco1 | 156
N=C=NCc1ccco1.NO -> N=C=NCC1=CCC(NO)O1 | 210
N=C=NCc1ccco1.NO -> N=C=NCC1(ON)C=CCO1 | 228
N=C=NCc1ccco1.NO -> N=C=NCC1(NO)CC=CO1 | 240
N=C=NCc1ccco1.NO -> N=C=NCC1(NO)C=CCO1 | 252
CN=C=N.NO -> CNC#N.NO | 138
CN=C=N.NO -> CNC(=N)ON | 139
COC(=O)CN=C=N.NO -> COC(O)(CN=C=N)NO | 146
COC(=O)CN=C=N.NO -> COC(=O)CNC(=N)ON | 154